[1,3] hydrogen shift: 25 computed examples (gas phase, electronic energies; closed-shell steps only; from a machine-learned potential)

barrier, reaction energy in kJ/mol
- CC/N=C(\Br)C(C)F → CCN/C(Br)=C(\C)F: 299 ± 2, 48 ± 2
- C=C(C(=O)CC)C(C)Cl → C=C(/C(O)=C/C)C(C)Cl: 302 ± 3, 43 ± 3
- C/C(F)=C(\N)C(C)(C)C → CC(F)C(=N)C(C)(C)C: 250 ± 3, -28 ± 3
- O=CC1CNO1 → O/C=C1\CNO1: 299 ± 2, 36 ± 2
- C=CN/N=C(\NC)[SiH2]CCC → C/C=N/N=C(\NC)[SiH2]CCC: 260 ± 3, -37 ± 3
- CCSCC(=O)COC#N → CCSC/C(O)=C\OC#N: 290 ± 3, 52 ± 3
- NNCC=S → NN/C=C/S: 238 ± 2, -13 ± 2
- O=C1OCC[C@@H](F)[C@@H]1O → OC1=C(O)C(F)CCO1: 329 ± 3, 74 ± 3
- CC=C=NC(F)/C=N/CNC → CC=C=N/C(F)=C\NCNC: 289 ± 3, 0 ± 3
- CC1(SN)CC(N)=CCC1=O → CC1(SN)C=C([NH3+])[CH-]CC1=O: 324 ± 3, 256 ± 3
- C[SiH2]/N=C(/C)C(C)=S → C=C(N[SiH2]C)C(C)=S: 262 ± 2, -30 ± 2
- CNCC(N)C=N → CNCC([NH3+])[C-]=N: 258 ± 2, 249 ± 2
- COCC/C=C(\C)N → COCCCC(C)=N: 271 ± 2, -16 ± 2
- C[C@@]1(N)C[C@@H]1[C@H](N)F → C[C@@]1([NH3+])[CH-][C@@H]1[C@H](N)F: 299 ± 2, 252 ± 2
- COC(=O)C1C=C(N)O1 → CO/C(O)=C1/C=C(N)O1: 318 ± 3, 131 ± 3
- CCC(CC=O)C(F)F → CCC(/C=C/O)C(F)F: 295 ± 3, 36 ± 3
- CC#CC(=O)NC(C)CC → CC#C/C(O)=N\C(C)CC: 190 ± 3, 47 ± 3
- OC1=N[C@@H]2C[C@@H]2C1 → O=C1C[C@H]2C[C@H]2N1: 171 ± 2, -47 ± 2
- O/C(C#CCCl)=C/S → O=C(C#CCCl)CS: 245 ± 2, -27 ± 2
- NC(CBr)C1CC1 → [NH3+]C([CH-]Br)C1CC1: 282 ± 2, 250 ± 2
- CC1=N[C@@H]2C[C@H]2CN1 → C=C1NC[C@@H]2C[C@H]2N1: 265 ± 2, 53 ± 2
- CC(=O)[SiH2]CC[SiH3] → C=C(O)[SiH2]CC[SiH3]: 277 ± 2, 26 ± 2
- CCC(C)(S)/N=C/O → CCC(C)(S)NC=O: 152 ± 2, -39 ± 2
- C/C(N)=N\OCC1(O)CC1 → CC(=N)NOCC1(O)CC1: 208 ± 3, 30 ± 3
- C=C(N)[C@@H]1OC[C@@H]1CC → CC[C@H]1CO[C@H]1C(C)=N: 267 ± 3, -15 ± 3